Calculated reaction path (gas phase, electronic energies; ±3 kJ/mol)

C[C@H]1C[C@@H]2CC[C@H](F)[C@H]2S1 → C[C@H]1C[C@@H]2CC=C[C@H]2S1.F (loss of hydrogen fluoride)

Start (Å)
C -1.11 0.07 -2.82
C -1.04 0.95 -1.59
C -1.51 0.23 -0.31
C -0.25 -0.33 0.33
C -0.17 -0.85 1.77
C 1.36 -0.77 2.04
C 1.95 0.19 0.98
F 2.79 1.12 1.57
C 0.72 0.83 0.37
S 0.70 1.51 -1.29
H -0.66 0.57 -3.68
H -2.14 -0.17 -3.06
H -0.56 -0.86 -2.66
H -1.64 1.85 -1.75
H -1.97 0.94 0.38
H -2.24 -0.54 -0.56
H 0.17 -1.09 -0.33
H -0.72 -0.18 2.43
H -0.56 -1.85 1.90
H 1.83 -1.75 1.97
H 1.58 -0.38 3.04
H 2.54 -0.34 0.23
H 0.36 1.58 1.08

Saddle point (Å), 271 kJ/mol above the start
C -1.21 0.05 -2.83
C -1.05 0.94 -1.61
C -1.53 0.26 -0.30
C -0.29 -0.39 0.28
C -0.13 -0.99 1.68
C 1.40 -0.90 1.84
C 1.91 0.04 0.92
F 2.35 1.28 2.39
C 0.74 0.73 0.29
S 0.74 1.39 -1.38
H -0.77 0.51 -3.71
H -2.27 -0.13 -3.02
H -0.72 -0.91 -2.67
H -1.59 1.87 -1.77
H -1.92 1.01 0.40
H -2.33 -0.45 -0.52
H 0.07 -1.14 -0.43
H -0.65 -0.40 2.43
H -0.48 -2.01 1.75
H 2.00 -1.75 2.16
H 1.78 0.09 2.56
H 2.93 0.11 0.58
H 0.44 1.51 1.00

Product (Å), 50 kJ/mol from the start
C -1.33 0.05 -2.88
C -1.03 0.91 -1.66
C -1.47 0.24 -0.33
C -0.23 -0.44 0.19
C -0.01 -1.08 1.56
C 1.51 -1.01 1.63
C 2.00 -0.08 0.80
F 1.53 1.38 3.54
C 0.85 0.63 0.15
S 0.80 1.22 -1.56
H -0.91 0.49 -3.78
H -2.41 -0.04 -3.02
H -0.91 -0.95 -2.76
H -1.52 1.88 -1.77
H -1.82 0.99 0.38
H -2.30 -0.45 -0.53
H 0.08 -1.19 -0.55
H -0.46 -0.49 2.36
H -0.39 -2.10 1.64
H 2.11 -1.64 2.28
H 1.73 0.79 2.86
H 3.04 0.18 0.68
H 0.55 1.47 0.79

Bond lengths, start to saddle to product (Å; atoms in order): C6–H21 1.09, 1.29, 2.19; C7–F8 1.39, 1.98, 3.14; F8–H21 2.42, 1.33, 0.93


CC(=O)C1(SP)N[SiH2]C1=O → CC(=O)C1([S-])C(=O)[SiH2][NH+]1P ([1,3] shift of a group)

Start (Å)
C 1.90 -1.04 -1.16
C 0.69 -0.16 -1.18
O 0.37 0.52 -2.13
C -0.18 -0.11 0.08
S 0.86 0.54 1.48
P 0.70 2.59 1.02
N -1.44 0.56 -0.12
Si -2.54 -0.69 0.33
C -0.79 -1.47 0.56
O -0.21 -2.48 0.85
H 2.69 -0.56 -0.59
H 2.23 -1.20 -2.18
H 1.68 -1.99 -0.67
H 0.34 3.03 2.31
H 2.06 2.92 1.18
H -1.46 1.32 -0.78
H -3.40 -1.25 -0.73
H -3.36 -0.46 1.53

Saddle point (Å), 147 kJ/mol above the start
C 2.24 -1.20 -0.86
C 1.08 -0.27 -1.00
O 0.86 0.42 -1.98
C 0.10 -0.22 0.15
S 0.73 0.26 1.76
P -0.58 2.31 1.28
N -0.99 0.78 -0.08
Si -2.31 -0.32 0.49
C -0.78 -1.48 0.40
O -0.47 -2.63 0.37
H 2.86 -0.87 -0.03
H 2.81 -1.21 -1.78
H 1.87 -2.19 -0.61
H 0.69 2.91 1.45
H -0.77 3.08 0.09
H -0.96 1.10 -1.05
H -3.33 -0.54 -0.55
H -2.90 0.14 1.75

Product (Å), 87 kJ/mol from the start
C 2.37 -1.07 -0.64
C 1.20 -0.15 -0.81
O 1.03 0.60 -1.75
C 0.13 -0.23 0.26
S 0.53 -0.10 1.98
P -0.70 2.38 0.84
N -0.97 0.79 -0.02
Si -2.25 -0.37 0.66
C -0.75 -1.50 0.32
O -0.47 -2.65 0.10
H 2.94 -0.76 0.24
H 2.99 -1.03 -1.54
H 2.00 -2.08 -0.46
H 0.58 2.60 0.30
H -1.34 3.06 -0.24
H -1.01 0.95 -1.03
H -3.33 -0.45 -0.34
H -2.79 0.08 1.95

Changing bonds at start, saddle and product (Å; atoms numbered as listed): S5–P6 2.11, 2.49, 2.99; P6–N7 3.16, 2.09, 1.82


OB(O)/C=C/C1CO1 → C=[O+]/C=C/C=[B-](O)O (ring opening)

Start (Å)
C 0.38 0.03 0.15
C -0.80 -0.56 -0.05
B -1.35 -0.88 -1.47
O -2.58 -1.46 -1.56
O -0.57 -0.56 -2.55
C 0.91 0.37 1.49
C 1.77 1.54 1.68
O 2.33 0.23 1.65
H 1.01 0.31 -0.69
H -1.40 -0.83 0.82
H -2.89 -1.63 -2.45
H -0.94 -0.78 -3.40
H 0.33 0.02 2.33
H 1.79 2.03 2.64
H 2.01 2.16 0.82

Saddle point (Å), 201 kJ/mol above the start
C 0.40 -0.14 0.28
C -0.86 -0.64 0.09
B -1.50 -0.76 -1.31
O -2.76 -1.30 -1.40
O -0.78 -0.32 -2.39
C 1.05 -0.12 1.52
C 2.13 1.66 1.31
O 2.32 0.36 1.68
H 0.96 0.24 -0.58
H -1.42 -0.96 0.96
H -3.11 -1.35 -2.29
H -1.22 -0.42 -3.24
H 0.62 -0.58 2.40
H 1.42 2.24 1.87
H 2.77 2.06 0.54

Product (Å), 151 kJ/mol from the start
C 0.27 -0.06 0.34
C -0.93 -0.73 0.23
B -1.86 -0.56 -0.98
O -3.05 -1.24 -0.98
O -1.47 0.27 -2.00
C 1.14 -0.20 1.42
C 2.85 1.29 0.71
O 2.30 0.43 1.55
H 0.54 0.61 -0.47
H -1.21 -1.39 1.04
H -3.59 -1.12 -1.75
H -2.09 0.34 -2.73
H 0.94 -0.85 2.26
H 2.37 1.54 -0.22
H 3.81 1.66 1.02

Changing bonds at start, saddle and product (Å; atoms numbered as listed): C6–C7 1.47, 2.09, 2.38